[1,6] hydrogen shift, calculated reaction energy (gas phase, no zero-point energy; closed-shell steps only; machine-learned potential)

reaction energy in kcal/mol
CC#CC#[N+][O-] → C=C=C=C=NO: +19 ± 1
C=N/C(=C/C=N)N(O)Cl → C=NC(/C=C\N)=[N+](/[O-])Cl: -9 ± 1
C#CC(=C=NC)SNC → C=C=C([C]N=C)SNC: +20 ± 1
N#CC(=O)C1=NCCN1 → N=C=C([O-])C1=[NH+]CC=N1: +46 ± 2
CSC(N)=C=C(C)C(N)=O → CSC([NH-])=C=C(C)C(=[NH2+])O: +38 ± 1
C=NC1=CCN=C=C1Cl → C=NC1=C(Cl)[C]N=CC1: +4 ± 1